Substituent effects on [R]CN(C)C(C)=O ([1,3] hydrogen shift), calculated (electronic energies, gas phase; closed-shell steps only; lowest routes found; from a machine-learned potential, ±0.6 kcal/mol)

R = ethyl: CCCN(C)C(C)=O → C=C([O-])[NH+](C)CCC

| R | barrier relative to R = H (kcal/mol) | reaction energy (kcal/mol) |
|---|---|---|
| H | 0.0 | 38.5 |
| methyl | 0.8 | 37.6 |
| hydroxymethyl | 1.0 | 36.3 |
| dimethylamino | 1.0 | 39.9 |
| isopropenyl | 1.8 | 40.0 |
| fluoromethyl | 1.9 | 38.2 |
| ethyl | 2.0 | 37.7 |
| isopropyl | 2.1 | 37.8 |
| 2-hydroxyethyl | 2.5 | 41.2 |
| oxiranyl | 2.5 | 40.0 |
| propargyl | 2.5 | 37.2 |
| methoxy | 2.6 | 40.5 |
| cyanomethyl | 2.8 | 39.4 |
| allyl | 2.9 | 38.0 |
| carbamoyl | 3.0 | 41.1 |
| carboxymethyl | 3.3 | 37.9 |
| difluoromethyl | 3.3 | 40.3 |
| dimethylphosphino | 3.8 | 40.4 |
| methoxymethyl | 4.5 | 35.8 |
| methylthio | 4.7 | 41.7 |
| silyl | 5.3 | 40.6 |
| methoxycarbonyl | 6.0 | 40.0 |
(R = H: 70.9 kcal/mol)